Loss of water, calculated barrier and reaction energy (electronic energies, gas phase; products apart; closed-shell steps only)

barrier, reaction energy in kcal/mol
C[C@@]1(S[C@H](N)O)CN=CO1>>CC1(SC=N)CN=CO1.O  56.5 ± 0.7  10.6 ± 0.7
C=C(C)CC(C)(C)O>>C=C(C)CC(=C)C.O  69.6 ± 0.3  15.3 ± 0.3
CCC=C=C(N)C(C)=C(O)O>>CCC=C=C(N)C(C)=C=O.O  49.8 ± 0.8  18.6 ± 0.8
CC(C)=CC(C)(C)O>>C=C(C)C=C(C)C.O  64.2 ± 0.3  12.3 ± 0.3
ON1CCC1Br>>BrC1=NCC1.O  65.6 ± 0.4  -19.9 ± 0.4
C/N=C1\CCCC1(N)O>>C/N=C1\CCCC1=N.O  56.7 ± 0.6  14.4 ± 0.6
C/C(Cl)=C\C(O)[SiH](C)C>>C=C(Cl)/C=C/[SiH](C)C.O  61.6 ± 0.7  6.1 ± 0.6
CN(O)CC([SiH3])[SiH2]CN>>C=NCC([SiH3])[SiH2]CN.O  61.3 ± 0.6  -20.1 ± 0.6
C=NCCC(O)(O)/C(C)=N/C>>C=NCCC(=O)/C(C)=N/C.O  53.8 ± 0.8  9.7 ± 0.8
C=C(C)SCC(C)(C)O>>C=C(C)CSC(=C)C.O  71.6 ± 0.6  16.5 ± 0.6
C=C(O)C(/C=C/C)CC>>C#CC(/C=C/C)CC.O  83.0 ± 0.4  30.1 ± 0.4
CC(=O)C(N)OCCO>>C=COC(N)C(C)=O.O  76.7 ± 0.6  12.7 ± 0.6
OC(=S)C1OCCC[SiH2]1>>O.S=C=C1OCCC[SiH2]1  76.4 ± 0.6  30.6 ± 0.6
C/C=C(\C)OC(C)O>>C=CO/C(C)=C/C.O  68.4 ± 0.3  20.5 ± 0.3
CC#CC(C)(O)C=S>>CC#CC(C)=C=S.O  73.1 ± 0.6  11.8 ± 0.6
CCC/N=C(/CC)C(C)O>>C=C/C(CC)=N\CCC.O  71.0 ± 0.7  10.5 ± 0.7
CC[C@@H](O)[C@@H](C)Br>>C/C=C/C(C)Br.O  72.5 ± 0.5  13.8 ± 0.5
CN(C=C=O)C(O)O>>CN(C=O)C=C=O.O  36.6 ± 0.6  -5.9 ± 0.6
C[C@@H](N)[C@@H](Br)SC#C[C@@H](N)O>>C[C@@H](N)[C@@H](Br)SC#CC=N.O  53.4 ± 0.8  10.4 ± 0.8
CC(O)(O)C=C=C=O>>CC(=O)C=C=C=O.O  44.5 ± 0.3  7.7 ± 0.3
C[C@@H](O)O[C@](P)(C=O)ON>>C=COC(P)(C=O)ON.O  76.4 ± 0.7  24.1 ± 0.7